Computed reactions, easiest found (gas phase, no zero-point energy; reactants and products apart; closed-shell steps only; machine-learned potential)

NC(=C=O)C1CCC1
- NC1=CCCCC1=O: activation energy 215 ± 3 kJ/mol, ΔE -188 ± 2 kJ/mol
N#C[C@@H]1[C@H]2NN12.OCCOCS
- N=C(OCCOCS)[C@@H]1[C@H]2NN21: activation energy 241 ± 4 kJ/mol, ΔE -60 ± 4 kJ/mol
CC(O)C(F)=C=S
- C/C=C(\F)C(O)=S: activation energy 198 ± 2 kJ/mol, ΔE -118 ± 2 kJ/mol
- CC=O.FC#CS: activation energy 217 ± 2 kJ/mol, ΔE 159 ± 2 kJ/mol
- CC1OC(S)=C1F: activation energy 235 ± 2 kJ/mol, ΔE 33 ± 2 kJ/mol
- C[C@@H]1OC(=S)[C@H]1F: activation energy 280 ± 2 kJ/mol, ΔE -66 ± 2 kJ/mol
- CC=O.FC=C=S: activation energy 285 ± 2 kJ/mol, ΔE 72 ± 2 kJ/mol
- C.O=CC(F)=C=S: activation energy 375 ± 2 kJ/mol, ΔE 43 ± 2 kJ/mol
C=C1CP23=C1C2O3.ClC1=CSCC1
- C=C1CP2O[C@@H]([C@H]3SCC=C3Cl)[C@H]12: activation energy 62 ± 4 kJ/mol, ΔE -236 ± 4 kJ/mol
- Cl[C@@]12CCS[C@@H]1[C@H]1OP3CC(=C13)C2: activation energy 112 ± 4 kJ/mol, ΔE -176 ± 4 kJ/mol
- CC1(C2SCC=C2Cl)CP23=C1C2O3: activation energy 149 ± 4 kJ/mol, ΔE -118 ± 4 kJ/mol
CCC1=CC(N)(N)CCC1
- CCC1=CCCC(N)=C1.N: activation energy 232 ± 3 kJ/mol, ΔE 47 ± 3 kJ/mol
- CCC1=CC(=N)CCC1.N: activation energy 235 ± 3 kJ/mol, ΔE 30 ± 3 kJ/mol
- C=C(CC)CCCC(=N)N: activation energy 349 ± 3 kJ/mol, ΔE 34 ± 3 kJ/mol
- CC[C@@H]1CCC[C@@]2(N)N[C@@H]12: activation energy 355 ± 3 kJ/mol, ΔE 59 ± 3 kJ/mol
- CC/C=C(\C=C(N)N)CC: activation energy 410 ± 9 kJ/mol, ΔE 50 ± 3 kJ/mol
- CCC#CC(N)(N)CCC: activation energy 466 ± 3 kJ/mol, ΔE 151 ± 3 kJ/mol
CC1=C=C([S-])C=[O+]1
- CC#CC(=S)C=O: activation energy 53 ± 9 kJ/mol, ΔE -150 ± 9 kJ/mol
- CC(=O)C#CC=S: activation energy 237 ± 9 kJ/mol, ΔE -146 ± 9 kJ/mol
C/C=N/C(=N)C(Cl)OC
- CC=N.COC(Cl)C#N: activation energy 250 ± 3 kJ/mol, ΔE 70 ± 3 kJ/mol
- C/C=N/C(N)=C(/Cl)OC: activation energy 275 ± 3 kJ/mol, ΔE 31 ± 3 kJ/mol
- C=CNC(=N)C(Cl)OC: activation energy 305 ± 3 kJ/mol, ΔE -1 ± 3 kJ/mol
CC1[BH2-][S+](C)C1CCO
- C=CC1C(C)[BH2-][S+]1C.O: activation energy 303 ± 3 kJ/mol, ΔE 53 ± 3 kJ/mol